Calculated relative energies of isomers, kcal/mol (gas phase, no zero-point energy; best shapes found; ±0.6 kcal/mol)

isomer,energy
Cc1ccc(CC=[NH2+])cc1,0
C=[NH+]Cc1ccc(C)cc1,12
[NH2+]=CCC1=C[C@H]2C[C@H]2C=C1,37
C[C+]1C=CC(/C=C\N)C=C1,39
CC1=CCC2(C=C1)CC=[NH+]2,41

isomer,energy
C[C@H]1OC(C)(C)[C@@](C)(F)O1,0
C=COC(C)(C)C(C)(O)F,19
C=COC(C)(F)C(C)(C)O,19
C=C(F)C(C)(C)OC(C)O,25

isomer,energy
CC1=NN=C(CO)CC1O,0
C=C1C[C@H](O)[C@](C)(O)N=N1,4
CC(=O)C(O)CC(C)=[N+]=[N-],5

isomer,energy
C[C@]12CCO[C@H](CC1)C2,0
C[C@]12CCC[C@H]1COC2,2
C[C@H]1C[C@@]2(C)CO[C@@H]1C2,4
C=CCC(C)(C=O)CC,18
C[C@H]1C[C@@]2(C)COC[C@@H]12,19
C=CCC1(C)CCOC1,21
CC1(C2CC2)CCOC1,27
C=CCC(C)(C=C)CO,31

isomer,energy
C[C@]1(Cl)CO[C@H](N)C1,0
CC(Cl)(C=O)CCN,7
CC(Cl)(CO)CC=N,10
CC1(Cl)CCNOC1,35
CC1(Cl)CC[NH+]([O-])C1,51

isomer,energy
CNC1CCC(=O)C1,0
COC1=CCC(N)C1,14
C=CCCC(=N)OC,16
C=C(CCC=N)OC,26
CO[C@]12CC[C@H](C1)N2,31